Reactions found by calculation (electronic energies, gas phase; products apart; ±0.03 eV)

reactant: CC[C:1](/C(N)=C\N(C)O)([OH:2])[OH:3]
product: CC[C:1](/C(N)=C\N(C)O)=[O:3].[OH2:2]
bonds: broken C1–O2, O3–H4; formed O2–H4
reaction energy: +0.22 eV
barrier: 1.84 eV


reactant: CSC([S:1][NH:2][CH:3](C)O)=[C:4](C)C
product: CSC(=[S:1])[CH:4](C)C.C[C:3](O)=[NH:2]
bonds: broken S1–N2, C3–H5; formed C4–H5
reaction energy: -0.49 eV
barrier: 1.82 eV

reactant: CSC(=C(C)[CH3:3])[S:1][NH:2]C(C)O
product: CC(O)[NH2:2].CSC(C(C)=[CH2:3])=[S:1]
bonds: broken S1–N2, C3–H4; formed N2–H4
reaction energy: +0.19 eV
barrier: 2.15 eV

reactant: CSC(S[NH:1][CH:2](C)[OH:3])=C(C)C
product: CSC(S/[N:1]=[CH:2]\C)=C(C)C.[OH2:3]
bonds: broken N1–H4, C2–O3; formed O3–H4
reaction energy: +0.51 eV
barrier: 2.65 eV

reactant: CC(=C(SNC(C)O)[S:2][CH3:1])[CH3:3]
product: CC(C(SNC(C)O)=[S:2])=[CH2:3].[CH4:1]
bonds: broken C1–S2, C3–H4; formed C1–H4
reaction energy: +0.45 eV
barrier: 3.16 eV

reactant: CC(C)=C(S[NH:3]C(C)O)[S:2][CH3:1]
product: CC(C)=C(S[N:3](C(C)O)[CH3:1])[SH:2]
bonds: broken C1–S2, N3–H4; formed C1–N3, S2–H4
reaction energy: +0.30 eV
barrier: 3.31 eV

reactant: CSC(SN[CH:1]([CH3:2])[OH:3])=C(C)C
product: CSC(SN[CH:1]=[O:3])=C(C)C.[CH4:2]
bonds: broken C1–C2, O3–H4; formed C2–H4
reaction energy: +0.03 eV
barrier: 3.64 eV